Computed reactant, transition state and product (gas phase, electronic energies; from a machine-learned potential, ±0.8 kcal/mol)

C=C(Br)C(Br)(CC)NCS → C=C(Br)/C(CC)=[NH+]\CS.[Br-] (dissociation)

21
reactant, positions in Å
C -0.212 -1.678 1.617
C -0.623 -1.237 0.428
Br -1.982 -2.208 -0.457
C -0.089 0.045 -0.184
Br 0.044 -0.232 -2.225
C -0.995 1.263 0.017
C -2.445 1.149 -0.417
N 1.177 0.345 0.348
C 2.300 -0.537 0.068
S 3.569 0.217 -0.983
H 0.555 -1.140 2.152
H -0.641 -2.565 2.058
H -0.948 1.483 1.086
H -0.517 2.091 -0.512
H -2.987 0.419 0.180
H -2.527 0.865 -1.464
H -2.930 2.114 -0.285
H 1.426 1.312 0.192
H 2.823 -0.793 0.989
H 1.938 -1.454 -0.389
H 2.826 0.232 -2.095

21
transition state, 16 kcal/mol above the reactant
C -0.164 -1.322 2.075
C -0.477 -1.102 0.800
Br -1.468 -2.330 -0.209
C -0.072 0.169 0.144
Br -0.282 0.051 -2.822
C -0.980 1.354 0.184
C -2.445 1.039 -0.084
N 1.167 0.321 -0.190
C 2.076 -0.790 -0.500
S 3.733 -0.201 -0.845
H 0.412 -0.589 2.625
H -0.479 -2.220 2.583
H -0.872 1.762 1.196
H -0.609 2.087 -0.530
H -2.841 0.331 0.642
H -2.554 0.630 -1.085
H -3.022 1.958 -0.009
H 1.385 1.180 -0.684
H 2.114 -1.472 0.343
H 1.651 -1.278 -1.381
H 3.488 0.112 -2.124

21
product, +2 kcal/mol relative to the reactant
C 0.193 -0.916 2.400
C -0.285 -1.046 1.168
Br -1.221 -2.590 0.608
C -0.155 0.004 0.127
Br 1.355 1.957 -2.890
C -1.010 1.226 0.211
C -2.495 0.888 0.087
N 0.678 -0.114 -0.833
C 1.653 -1.171 -1.041
S 3.305 -0.542 -0.673
H 0.723 -0.014 2.675
H 0.078 -1.695 3.137
H -0.816 1.684 1.185
H -0.694 1.922 -0.566
H -2.818 0.203 0.871
H -2.706 0.433 -0.879
H -3.081 1.800 0.169
H 0.788 0.696 -1.570
H 1.461 -2.019 -0.391
H 1.581 -1.466 -2.084
H 3.230 0.450 -1.584

Changing bonds at start, saddle and product (Å; atoms numbered as listed): C4-Br5 2.06, 2.98, 3.90